Calculated reactions, lowest barriers found (gas phase, electronic energies; products apart)

reaction, reaction energy, barrier (kcal/mol)
C=N/C(=N/CC)O/C(Cl)=C/N>>CCN=C=NCC(N)C(=O)Cl  -24.9 ± 0.8  20.0 ± 0.8
C=N/C(=N/CC)O/C(Cl)=C/N>>C=N/C(O)=N/CC.NC#CCl  39.7 ± 0.8  86.3 ± 0.8
C=N/C(=N/CC)O/C(Cl)=C/N>>C/N=C(\O/C(Cl)=C/N)N1CC1  13.4 ± 0.8  95.7 ± 2.1
COC=C=C(C)C(C)C>>C=[O+][CH-]/C=C(/C)C(C)C  30.1 ± 2.0  46.1 ± 0.4
COC=C=C(C)C(C)C>>C#CC(C)C(C)C.C=O  13.5 ± 0.4  52.8 ± 0.4
COC=C=C(C)C(C)C>>C=CC.CC#CCOC  28.2 ± 0.4  61.2 ± 0.4
COC=C=C(C)C(C)C>>C#CC(=C)C(C)C.CO  18.1 ± 0.4  72.8 ± 0.4
CC1=CSCC1(C)Cl>>Cc1cscc1C.Cl  -0.1 ± 0.6  29.0 ± 0.6
CC1=CSCC1(C)Cl>>CC1=C(C)C(Cl)SC1  1.3 ± 0.6  31.5 ± 0.6
CC1=CSCC1(C)Cl>>C[C@@]1(Cl)C[C@@]1(C)C=S  27.9 ± 0.6  70.1 ± 2.1
CC1=CSCC1(C)Cl>>C=C(C)C(C)(Cl)C=S  23.8 ± 0.6  91.7 ± 2.1
C=C(CO)O/C=N/OC>>C=C1COC(NOC)O1  -6.7 ± 0.6  51.6 ± 0.6
C=C(CO)O/C=N/OC>>CO/N=C/OC(C)C=O  -12.1 ± 0.6  64.1 ± 0.6
C=C(CO)O/C=N/OC>>C#CCO.CO/N=C/O  30.2 ± 0.6  75.5 ± 0.6
C=C(CO)O/C=N/OC>>C=CO/C=N/OC.C=O  21.3 ± 0.6  93.2 ± 0.6